Lowest calculated barriers found (electronic energies, gas phase; reactants and products apart; closed-shell steps only; machine-learned potential)

From C=CCS/C=C/CCO

| product | reaction energy (eV) | barrier (eV) | kind |
|---|---|---|---|
| C=CCC(C=S)CCO | -0.03 ± 0.03 | 1.08 ± 0.03 | [3,3] sigmatropic shift |
| C=CC.OCCC=C=S | 0.94 ± 0.03 | 2.02 ± 0.03 | loss of propene |
| C=C=C.OCCCC=S | 1.47 ± 0.03 | 2.64 ± 0.03 |  |
| C=C/C=C/SCC=C.O | 0.31 ± 0.03 | 2.96 ± 0.03 | loss of water |
| C=CCSC1CCCO1 | -0.46 ± 0.03 | 2.99 ± 0.03 |  |


From CCCC(=O)Oc1ccccc1

| product | reaction energy (eV) | barrier (eV) | kind |
|---|---|---|---|
| CCCC(=O)O.c1ccccc#1 | 3.23 ± 0.02 | 3.28 ± 0.02 |  |


From C=CC(S/C=C/CC(C)=O)C(N)=O

| product | reaction energy (eV) | barrier (eV) | kind |
|---|---|---|---|
| C=C=CC(N)=O.CC(=O)CCC=S | 1.22 ± 0.04 | 2.48 ± 0.04 |  |
| CC(=O)CC1CC=C(C(N)=O)SC1 | -1.14 ± 0.04 | 2.61 ± 0.04 |  |
| C=C[C@@H](S[C@H]1CC=C(C)O1)C(N)=O | -0.12 ± 0.04 | 2.69 ± 0.04 |  |


From C=CC(CC)S/C=C/CC(=O)O

| product | reaction energy (eV) | barrier (eV) | kind |
|---|---|---|---|
| CC/C=C\CC(C=S)CC(=O)O | -0.05 ± 0.04 | 1.40 ± 0.04 | [3,3] sigmatropic shift |
| C=C/C=C\C.O=C(O)CCC=S | 0.83 ± 0.04 | 1.98 ± 0.04 |  |
| C=C[C@@H](CC)S[C@H]1CCC(=O)O1 | -0.32 ± 0.04 | 2.52 ± 0.04 |  |
| C=CC(CC)S/C=C/C.O=C=O | -0.27 ± 0.04 | 3.36 ± 0.04 | loss of carbon dioxide |


From C=CCS/C=C/C(F)(F)F

| product | reaction energy (eV) | barrier (eV) | kind |
|---|---|---|---|
| C=CCC(C=S)C(F)(F)F | -0.02 ± 0.03 | 1.37 ± 0.03 | [3,3] sigmatropic shift |
| C=C=C.FC(F)(F)CC=S | 1.48 ± 0.03 | 2.64 ± 0.03 |  |
| FC(F)(F)C1CC=CSC1 | -1.08 ± 0.03 | 2.78 ± 0.03 |  |


From CS(=O)(=O)[C@@H]1CCC[C@H](N=[N+]=[N-])C1

| product | reaction energy (eV) | barrier (eV) | kind |
|---|---|---|---|
| CS(=O)(=O)C1C=CCCC1.[N-]=[N+]=N | 0.84 ± 0.04 | 2.20 ± 0.04 |  |


From N=C=C(Cl)C(=S)Cl

| product | reaction energy (eV) | barrier (eV) | kind |
|---|---|---|---|
| N=C1SC(Cl)=C1Cl | -0.21 ± 0.02 | 0.42 ± 0.02 | ring closure (ring of 4) |
| N=C(Cl)C(Cl)=C=S | -0.19 ± 0.02 | 0.87 ± 0.02 | [1,3] shift of a group |
| N#C/C(Cl)=C(\S)Cl | -0.69 ± 0.02 | 1.01 ± 0.02 | [1,5] hydrogen shift |


From C1=CC1.[CH2-][S+](C)C

| product | reaction energy (eV) | barrier (eV) | kind |
|---|---|---|---|
| [CH2-][S+](C)CC1CC1 | -2.22 ± 0.02 | 0.67 ± 0.02 | addition |
| C=CC=C.CSC | -3.87 ± 0.02 | 1.55 ± 0.02 |  |


From C=CSC(C=C)[Si](C)(C)C

| product | reaction energy (eV) | barrier (eV) | kind |
|---|---|---|---|
| C[Si](C)(C)/C=C/CCC=S | -0.08 ± 0.03 | 1.02 ± 0.03 | [3,3] sigmatropic shift |
| C/C=C/[Si](C)(C)C.C=C=S | 0.92 ± 0.03 | 1.96 ± 0.03 |  |
| C=C=C[Si](C)(C)C.CC=S | 1.23 ± 0.03 | 2.36 ± 0.03 |  |
| C.C=CSC(C=C)=[Si](C)C | 1.82 ± 0.03 | 3.53 ± 0.03 | loss of methane |
| C[C@@H]1C=C[C@H]([Si](C)(C)C)S1 | -0.98 ± 0.03 | 4.10 ± 0.03 |  |


From C=CC(S/C=C/OC(F)(F)F)C(C)(C)C

| product | reaction energy (eV) | barrier (eV) | kind |
|---|---|---|---|
| C.C=CC(S/C=C/OC(F)(F)F)=C(C)C | 0.73 ± 0.05 | 4.71 ± 0.05 | loss of methane |


From O=[N+]([O-])C1C=C[NH+]=C1F

| product | reaction energy (eV) | barrier (eV) | kind |
|---|---|---|---|
| O=[N+](O)c1cc[nH]c1F | -0.70 ± 0.03 | 1.62 ± 0.03 | [1,3] hydrogen shift |
| O=[N+](O)C1C=CN=C1F | 1.00 ± 0.03 | 2.25 ± 0.03 | [1,5] hydrogen shift |


From C=CC(S/C=C\C)c1ccc(N)cc1

| product | reaction energy (eV) | barrier (eV) | kind |
|---|---|---|---|
| C=C/C=C1\C=CC(N)=C[C@@H]1[C@H](C)C=S | 1.03 ± 0.04 | 1.67 ± 0.04 | [3,3] sigmatropic shift |